Partners for C=CCCN=C=O: lowest calculated barriers found (gas phase, no zero-point energy; relative to separate molecules; closed-shell steps only; ±3 kJ/mol)

- hydrogen chloride → C=CCCNC(=O)Cl (barrier 90 kJ/mol, reaction energy -63 kJ/mol)
- hydrazoic acid → O=C=NCCC1CN=NN1 (barrier 92 kJ/mol, reaction energy -101 kJ/mol)
- ethanol → C=CCCNC(=O)OCC (barrier 126 kJ/mol, reaction energy -110 kJ/mol)
- hydrogen fluoride → C=CCCNC(=O)F (barrier 127 kJ/mol, reaction energy -71 kJ/mol)
- 2-methoxybutadiene → C=CCCN1CC=C(OC)CC1=O (barrier 129 kJ/mol, reaction energy -133 kJ/mol)
- methylenetrimethylphosphorane → CP1(C)(C)CC(CCN=C=O)C1 (barrier 130 kJ/mol, reaction energy -37 kJ/mol)
- hydrogen cyanide → N=CC/C=C/CN=C=O (barrier 152 kJ/mol, reaction energy -33 kJ/mol)
- N,N-dimethylvinylamine → CC(C/C=C/CN=C=O)N(C)C (barrier 158 kJ/mol, reaction energy -75 kJ/mol)
- imidazole → C=CCCN1C(=O)[C@@H]2C=N[C@H]1N2 (barrier 183 kJ/mol, reaction energy +49 kJ/mol)
- phosphine → CC(P)CCN=C=O (barrier 187 kJ/mol, reaction energy -104 kJ/mol)
- methyl vinyl ether → C=CC/C=N/C(=O)C(C)OC (barrier 197 kJ/mol, reaction energy -41 kJ/mol)
- methanethiol → CSCCCCN=C=O (barrier 202 kJ/mol, reaction energy -95 kJ/mol)
- methyl hydroperoxide → COOC(C)CCN=C=O (barrier 208 kJ/mol, reaction energy -93 kJ/mol)